Loss of acetaldehyde, calculated barrier and reaction energy (electronic energies, gas phase; products apart; closed-shell steps only; machine-learned potential)

(barrier, reaction energy; kcal/mol)
CCON/C=C(\C)CC>>CC=O.CCC(C)C=N  29.6 ± 0.7  -30.2 ± 0.6
CCOC1(C)OCC=C1C>>CC1=C(C)OCC1.CC=O  49.4 ± 0.4  11.0 ± 0.4
C=COCC(N)ON>>C=C(N)ON.CC=O  53.4 ± 0.6  3.0 ± 0.6
CCO[C@H](N)C(=O)[C@@H](Br)OC>>CC=O.COC(Br)/C(O)=C/N  55.9 ± 0.8  8.2 ± 0.8
C=COC(=C)SC=N>>C#CSC=N.CC=O  60.4 ± 0.6  21.4 ± 0.6
CCO[C@H](N)C(=O)[C@@H](Br)OC>>CC=O.COC(Br)C(=O)CN  63.1 ± 2.1  4.4 ± 0.8